Easiest calculated reactions found for O=C(O)CCl, by partner (gas phase, no zero-point energy; reactants and products apart)

- methylenetrimethylphosphorane → CP1(C)(C)CC(O)(CCl)O1 (barrier -1.8 ± 0.7 kcal/mol, reaction energy -22.8 ± 0.7 kcal/mol)
- methylborane → CBO.O=CCCl (barrier 11.4 ± 0.5 kcal/mol, reaction energy -30.8 ± 0.5 kcal/mol)
- hydroxyborane → OBOC(O)CCl (barrier 13.9 ± 0.5 kcal/mol, reaction energy -39.5 ± 0.5 kcal/mol)
- 1-methoxybutadiene → CO[C@H]1C=CC[C@](O)(CCl)O1 (barrier 28.3 ± 0.8 kcal/mol, reaction energy -16.0 ± 0.8 kcal/mol)
- phenol → O=C1C=CC=CC1C(O)(O)CCl (barrier 32.5 ± 0.9 kcal/mol, reaction energy 12.5 ± 0.8 kcal/mol)
- 1,3-butadiene → C=CC(C)OC(=O)CCl (barrier 33.2 ± 0.6 kcal/mol, reaction energy -14.2 ± 0.6 kcal/mol)
- hydroxylamine → NOC(O)(O)CCl (barrier 36.1 ± 0.5 kcal/mol, reaction energy -5.9 ± 0.5 kcal/mol)
- furan → O=C(CCl)OC1C=COC1 (barrier 37.0 ± 0.7 kcal/mol, reaction energy 1.3 ± 0.7 kcal/mol)
- silane → OC(CCl)O[SiH3] (barrier 37.8 ± 0.4 kcal/mol, reaction energy -27.5 ± 0.4 kcal/mol)
- water → OC(O)(O)CCl (barrier 41.5 ± 0.4 kcal/mol, reaction energy -1.4 ± 0.4 kcal/mol)
- N,N-dimethylvinylamine → CN(C)/C=C\C(O)(O)CCl (barrier 53.2 ± 0.7 kcal/mol, reaction energy -0.7 ± 0.7 kcal/mol)